Computed reactions and their energies (electronic energies, gas phase; reactants and products apart; ±0.6 kcal/mol)

reaction, reaction energy (kcal/mol)
CSC(=O)C1(N)CCO1>>C=C(N)C(=O)SC.C=O  10.7
CSC(=O)C1(N)CCO1>>CSC(=O)C(=N)CCO  -10.1
CSC(=O)C1(N)CCO1>>C=C.CSC(=O)C(N)=O  -8.1
CSC(=O)C1(N)CCO1>>CCOC(=N)C(=O)SC  -10.1
C=C(C)OPC.CC1=CON1C#N>>C=C(CC(=N)N1OC=C1C)OPC  -21.6